Lowest calculated barriers found (electronic energies, gas phase; reactants and products apart; ±0.6 kcal/mol)

reactant: C[Si]1(F)CC1.ClCBr
product: CC[Si@](C)(F)[C@H](Cl)Br
barrier: 46.3 kcal/mol
reaction energy: -46.5 kcal/mol

reactant: C[Si]1(F)CC1.ClCBr
product: C[Si]1(C(Cl)Br)CC1.F
barrier: 75.2 kcal/mol
reaction energy: 31.1 kcal/mol